[1,3] hydrogen shift, calculated barrier and reaction energy (gas phase, no zero-point energy; closed-shell steps only)

barrier, reaction energy in kcal/mol
- C/N=C(\C)[C@]1(C)C(=O)N[C@@H]1F → C/N=C(\C)[C@]1(C)C(O)=N[C@@H]1F: 65 ± 1, +17 ± 1
- C=NC(=C)C(=O)C(C)F → C=NC(=C)/C(O)=C(/C)F: 70 ± 1, +6 ± 1
- C/C(S)=C(/N)O → C/C(S)=C(/[NH3+])[O-]: 38 ± 1, +20 ± 1
- C=CPC(=O)Cl → C=C/P=C(/O)Cl: 55 ± 1, +14 ± 1
- CCN/C(=C/F)C(C)CF → CC/N=C(/CF)C(C)CF: 58 ± 1, -4 ± 1
- C=C(C)C(=C)[O-] → [CH-]=C(O)C(=C)C: 58 ± 1, +37 ± 1
- O/C=C1/CC[SiH2]1 → O=CC1CC[SiH2]1: 52 ± 1, -11 ± 1
- O=C1C[SiH2]CO1 → OC1=C[SiH2]CO1: 68 ± 1, +14 ± 1
- OC1=C=N[C@H]2CC[C@@H]1CN2 → O=C1C=N[C@H]2CC[C@@H]1CN2: 28 ± 1, -47 ± 1
- C#CC(COC)C(C)=O → C#CC(COC)C(=C)O: 71 ± 1, +10 ± 1
- NC=C=C(S)CCO → N=C/C=C(/S)CCO: 51 ± 1, -18 ± 1
- N=C1NC(=O)C(=C=S)N1O → N=C1N=C(O)C(=C=S)N1O: 55 ± 1, +12 ± 1
- CC(=O)[C@H](C)[C@](C)(CO)SBr → C/C(O)=C(\C)C(C)(CO)SBr: 75 ± 1, +17 ± 1
- C/C=C(\S)C(=S)C(C)C#N → CCC(=S)C(=S)C(C)C#N: 62 ± 2, 0 ± 1
- CN1OC=C(O)N1C → CN1OCC(=O)N1C: 56 ± 1, -24 ± 1